Calculated relative energies of isomers, kcal/mol (gas phase, no zero-point energy; best shapes found; ±0.6 kcal/mol)

| isomer | energy |
|---|---|
| CBNCCC | 0.0 |
| BNC(C)CC | 7.7 |
| CCC1[NH2+][BH-]1C | 27.3 |
| C[BH2-]/[NH+]=C/CC | 32.4 |
| CCC1[BH2-][NH+]1C | 39.4 |
| C[BH2-][NH2+]C1CC1 | 46.9 |

| isomer | energy |
|---|---|
| C=CC(=N)/C=N\C(N)O | 0.0 |
| C=C/C(=C/N=C/O)NN | 14.3 |
| C=C[C@H]1C=N[C@H](O)NN1 | 14.7 |
| C=CC(/C=N\CO)=N\N | 22.0 |

| isomer | energy |
|---|---|
| CC(C)C(C=O)(ON)ON=S | 0.0 |
| CC(C)[C@]1(ON=S)ON[C@H]1O | 4.6 |
| CC(C)/C(=C\OSN=O)ON | 14.5 |

| isomer | energy |
|---|---|
| C=C1OC(=O)C(=O)S1 | 0.0 |
| C#COC(=O)C(=O)S | 47.2 |
| C#COC(=O)C(O)=S | 49.4 |
| O=C=COC(S)=C=O | 62.8 |

| isomer | energy |
|---|---|
| C/N=C(/C=N/[SiH3])C(C)C | 0.0 |
| CNC(=C=N[SiH3])C(C)C | 11.4 |
| C/N=C(/[C]N[SiH3])C(C)C | 32.5 |

| isomer | energy |
|---|---|
| CCC(C)(N=N)/N=C/C=O | 0.0 |
| CC/C(C)=N/NC1C=NO1 | 39.4 |
| CCC(C)(N=N)N1C=CO1 | 57.5 |
| CCC(C)(N=N)N1[C]CO1 | 81.0 |
| CCC(C)(N=N)N1C[C]O1 | 97.7 |

| isomer | energy |
|---|---|
| O=CCNC=C=CBr | 0.0 |
| O=CCNC#CCBr | 4.1 |
| OC1CNC1=C=CBr | 13.3 |

| isomer | energy |
|---|---|
| C=C(/C=N/C)N=C(C)C | 0.0 |
| C=C(C)/N=C(C)/C=N/C | 0.0 |
| CC(C)=NC1=CN(C)C1 | 20.5 |
| C=C(C)[N-]C(=C)/C=[NH+]/C | 30.4 |
| C=C(C#[N+]C)[N-]C(C)C | 50.4 |

| isomer | energy |
|---|---|
| CCS/C(Cl)=C\C=O | 0.0 |
| CCC1(C(=S)Cl)CO1 | 17.2 |
| CCSC1=C(Cl)OC1 | 24.6 |
| CC[C@]1(Cl)S[C@]12CO2 | 27.2 |
| CCS/C(Cl)=C1\CO1 | 33.0 |

| isomer | energy |
|---|---|
| C[C@H]1CSCC[C@H]1Cl | 0.0 |
| C=C(Cl)C(CC)SC | 22.3 |
| C=C(Cl)CC(C)SC | 22.9 |
| C=C(Cl)C(C)CSC | 23.0 |